Computed reactions and their energies (gas phase, no zero-point energy; reactants and products apart; closed-shell steps only; from a machine-learned potential, ±0.7 kcal/mol)

reaction, reaction energy (kcal/mol)
O=C1CCSN1.S=C=C1NP1>>OC1(C(=S)C2=PN2)CCSN1,-5.5
O=C1CCSN1.S=C=C1NP1>>S=C(OC1CCSN1)C1=[PH]=N1,-13.4
C=CCC(=S)C(=C)C=N>>C=CCCC(=C=S)C=N,0.2
C=CCC(=S)C(=C)C=N>>C=CC1S/C1=C(/C)C=N,-0.3
C=CCC(=S)C(=C)C=N>>N=C=C1CCCCC1=S,-18.9
CN1[C@@H]2C[C@@]21SC#N>>C/N=C/C[C]SC#N,3.0
CN1[C@@H]2C[C@@]21SC#N>>C=C/C(=N/C)SC#N,-46.0
CN1[C@@H]2C[C@@]21SC#N>>CN1C2=CC21.N=C=S,37.2
C=C(C)SN(C)C(S)N(C)N>>C=C(C)SNC.CN(N)C=S,0.1
C=C(C)SN(C)C(S)N(C)N>>C=C(C)SN(C)C=S.CNN,4.4
C=C(C)SN(C)C(S)N(C)N>>C=NC(S)N(C)SC(=C)C.N,-8.7
CC1(C)C(N)=NNC1[SiH2]O>>CC1(C)C(=N)NNC1[SiH2]O,5.6
CC1(C)C(N)=NNC1[SiH2]O>>CC(C)=C(N)[N-]/[NH+]=C\[SiH2]O,29.5
CC1(C)C(N)=NNC1[SiH2]O>>CC1(C)[C@@]2(N)NN[C@@]12[SiH2]O,44.4
CC1(C)C(N)=NNC1[SiH2]O>>CC(C)C(NN=C=N)[SiH2]O,27.2
CC1(C)C(N)=NNC1[SiH2]O>>CC(C)/C(N)=N\N/C=[SiH]/O,43.5
C=C=C=C(C#CF)C(C)(C)Br>>CC(C)=C(C#CF)C#CCBr,-8.8
C=C=C=C(C#CF)C(C)(C)Br>>CC(C)(Br)C1=C=C(F)CC#C1,27.6
C=C=C=C(C#CF)C(C)(C)Br>>C#CC1=C(C(C)(C)Br)C/1=C\F,-0.6
C=C=C=C(C#CF)C(C)(C)Br>>C=C(C)Br.C=CC#CC#CF,16.7
Cn1cc(Br)sc1=N>>CN(C#N)/C=C(\S)Br,24.5
Cn1cc(Br)sc1=N>>CN/C=C(/Br)SC#N,17.4
Cn1cc(Br)sc1=N>>CN(C#N)CC(=S)Br,19.6
CCC(CC)P1C=CC1>>C=C/C=P/C(CC)CC,1.3
CCC(CC)P1C=CC1>>C=C/C=P\C(CC)CC,1.5
CCC(CC)P1C=CC1>>C/C=C/CC.C1=PCC1,24.4
CCC(CC)P1C=CC1>>C1=CP=C1.CCCCC,49.9